Isomers, calculated energies in kJ/mol (electronic energies, gas phase; best shapes found)

| isomer | energy |
|---|---|
| C=CC(=O)C(C)C#N | 0 |
| C=C/C(=C\C#N)OC | 58 ± 2 |
| COC1=CCC1C#N | 107 ± 2 |
| C=C=C(CC#N)OC | 147 ± 2 |
| C=C=C(C=C=N)OC | 245 ± 2 |

---

| isomer | energy |
|---|---|
| CC#CC(O)B/C=C/F | 0 |
| CC#C[C@@H]1B[C@H](CF)O1 | 93 ± 3 |
| CC#C[C@@H]1[BH2-][C@@H](F)C=[O+]1 | 117 ± 3 |

---

| isomer | energy |
|---|---|
| CC(=N)NC(C)C(=O)O | 0 |
| C[C@@H]1NOC(=O)[C@H](C)N1 | 202 ± 3 |
| C/C=N/C(C)C(=O)ON | 231 ± 3 |

---

| isomer | energy |
|---|---|
| CC1=NSNC([SiH3])O1 | 0 |
| C=C1NSNC([SiH3])O1 | 90 ± 2 |
| CC(N=S)OC(=N)[SiH3] | 101 ± 9 |
| C/C(O)=N/SNC=[SiH2] | 109 ± 2 |
| CC1=N[NH+]([S-])C([SiH3])O1 | 129 ± 2 |

---

| isomer | energy |
|---|---|
| CCOC/N=C(\N)CCN | 0 |
| CCOCN1CNCC1N | 45 ± 3 |
| C=C(N)N(CN)COCC | 51 ± 3 |
| C=C([NH-])[NH+](CN)COCC | 207 ± 3 |
| [CH-]=C(N)[NH+](CN)COCC | 350 ± 3 |

---

| isomer | energy |
|---|---|
| OC1COCOPO1 | 0 |
| COCOPOC=O | 5 ± 2 |
| O=CCOCOPO | 29 ± 2 |
| O/C=C/OCOPO | 73 ± 2 |